Lowest calculated barriers found (electronic energies, gas phase; reactants and products apart; closed-shell steps only; machine-learned potential)

{"reactant": "N#CCC(CN)SN", "reactions_kj_mol": [{"product": "C=C(CC#N)SN.N", "barrier": 261, "reaction_energy": 60, "error": 2, "type": "loss of ammonia"}, {"product": "N=C1CC(SN)CN1", "barrier": 277, "reaction_energy": -25, "error": 2}, {"product": "NS[C@H]1C[C]N[C@@H]1N", "barrier": 370, "reaction_energy": 151, "error": 2}, {"product": "N=C=CC(CN)SN", "barrier": 389, "reaction_energy": 115, "error": 3}, {"product": "N=C1C[C@H](SN)[C@H]1N", "barrier": 440, "reaction_energy": 80, "error": 2}, {"product": "C=N.N#CCCSN", "barrier": 443, "reaction_energy": 103, "error": 2}]}

---

{"reactant": "CO[C@]1(C)P[C@H]1O", "reactions_kj_mol": [{"product": "COC(C)(P)C=O", "barrier": 174, "reaction_energy": -31, "error": 2}, {"product": "CC1=PC1O.CO", "barrier": 217, "reaction_energy": 84, "error": 2, "type": "loss of methanol"}, {"product": "COC1(C)C=P1.O", "barrier": 241, "reaction_energy": 77, "error": 2, "type": "loss of water"}, {"product": "CO/C(C)=C/PO", "barrier": 260, "reaction_energy": -107, "error": 9}, {"product": "C=C1PC1O.CO", "barrier": 327, "reaction_energy": 119, "error": 2, "type": "loss of methanol"}]}

---

{"reactant": "FC/C=C/CCl.NSC1=C2[CH-][NH+]21", "reactions_kj_mol": [{"product": "NSC1=C(C(CF)CCCl)C=N1", "barrier": 47, "reaction_energy": -361, "error": 4}, {"product": "NSC1=C(C(CCl)CCF)C=N1", "barrier": 72, "reaction_energy": -368, "error": 4}]}